Calculated reactions and barriers (electronic energies, gas phase; reactants and products apart; closed-shell steps only)

reactant: BrC1=C2CC[CH:1]2[S:2]1
product: BrC(C1=[CH:1]CC1)=[S:2]
bonds: broken C1-S2
barrier: 19 ± 1 kcal/mol
reaction energy: -23 ± 1 kcal/mol

reactant: Br[C:1]1=[C:2]2CC[CH:3]2[S:4]1
product: Br[C:1]#[C:2]CC[CH:3]=[S:4]
bonds: broken C1-S4, C2-C3
barrier: 49 ± 2 kcal/mol
reaction energy: -2 ± 1 kcal/mol

reactant: C/C=C/[C@@:1](C)([F:2])[C@H:3](Cl)SCl
product: C/C=C/[C:1](C)=[C:3](/Cl)SCl.[FH:2]
bonds: broken C1-F2, C3-H4; formed F2-H4
barrier: 58 ± 1 kcal/mol
reaction energy: +9 ± 1 kcal/mol

reactant: C/C=C/[C@@](C)(F)[C@H:1](Cl)[S:2][Cl:3]
product: C/C=C/C(C)(F)[C:1](Cl)=[S:2].[ClH:3]
bonds: broken C1-H4, S2-Cl3; formed Cl3-H4
barrier: 62 ± 1 kcal/mol
reaction energy: +10 ± 1 kcal/mol

reactant: C/C=C/[C@@:1]([C@H](Cl)SCl)([CH3:2])[F:3]
product: C/C=C/[C:1](C(Cl)SCl)=[CH2:2].[FH:3]
bonds: broken C1-F3, C2-H4; formed F3-H4
barrier: 63 ± 1 kcal/mol
reaction energy: +12 ± 1 kcal/mol

reactant: C/C=[CH:1]/[C@:2](C)([C@H](Cl)SCl)[F:3]
product: CC=[C:1]=[C:2](C)C(Cl)SCl.[FH:3]
bonds: broken C1-H4, C2-F3; formed F3-H4
barrier: 74 ± 1 kcal/mol
reaction energy: +23 ± 1 kcal/mol

reactant: C[C@@:2](/C=C/[CH3:1])([C@H](Cl)SCl)[F:3]
product: C/[C:2](=C/C=[CH2:1])C(Cl)SCl.[FH:3]
bonds: broken C1-H4, C2-F3; formed F3-H4
barrier: 75 ± 1 kcal/mol
reaction energy: +12 ± 1 kcal/mol

reactant: CC1=C(C(=[CH2:1])[NH2:2])OCC1
product: CC1=C(C([CH3:1])=[NH:2])OCC1
bonds: broken N2-H3; formed C1-H3
barrier: 61 ± 1 kcal/mol
reaction energy: -5 ± 1 kcal/mol

reactant: C=C(N)C1=C(C)[CH2:1][CH2:2][O:3]1
product: C=C(N)C(/C(C)=[CH:1]\[CH3:2])=[O:3]
bonds: broken C1-H4, C2-O3; formed C2-H4
barrier: 70 ± 1 kcal/mol
reaction energy: -4 ± 1 kcal/mol

reactant: CC1=C(C(=[CH2:1])[NH2:2])OCC1
product: CC1=C(C(=[CH-:1])[NH3+:2])OCC1
bonds: broken C1-H3; formed N2-H3
barrier: 71 ± 1 kcal/mol
reaction energy: +64 ± 1 kcal/mol

reactant: CC1=C(C(N)=[CH2:1])OC[CH2:2]1
product: CC1=[CH:2]CO/C1=C(\N)[CH3:1]
bonds: broken C2-H3; formed C1-H3
barrier: 83 ± 1 kcal/mol
reaction energy: -4 ± 1 kcal/mol

reactant: CCO[BH:3]C=[O:4].C[C:1]1=[C:2](Cl)C1S
product: CCO[BH-:3]1C=[O+:4][C:1]2(C)C(S)[C:2]21Cl
bonds: formed C1-O4, C2-B3
barrier: 9 ± 1 kcal/mol
reaction energy: -20 ± 1 kcal/mol

reactant: CCO[BH:3]C=O.C[C:1]1=[C:2](Cl)C1S
product: CCO[B:3](C=O)[C@:1]1(C)[C@@H](S)[C@H:2]1Cl
bonds: broken B3-H4; formed C1-B3, C2-H4
barrier: 10 ± 1 kcal/mol
reaction energy: -54 ± 1 kcal/mol

reactant: CC1=[C:1](Cl)[CH:2]1S.CCOB[CH:3]=[O:4]
product: CCOB[C@H:3]([C@:1]1(Cl)C(C)=[C:2]1S)[OH:4]
bonds: broken C2-H5; formed C1-C3, H5-O4
barrier: 22 ± 1 kcal/mol
reaction energy: -33 ± 1 kcal/mol

reactant: CCOB[CH:3]=[O:4].SC1C([CH3:1])=[C:2]1Cl
product: CCOB[C@H:3]([C@:2]1(Cl)C(=[CH2:1])[C@H]1S)[OH:4]
bonds: broken C1-H5; formed C2-C3, H5-O4
barrier: 27 ± 1 kcal/mol
reaction energy: -29 ± 1 kcal/mol

reactant: CCOB[CH:3]=[O:4].C[C:1]1=C(Cl)[CH:2]1S
product: CCOB[CH2:3][O:4][C:1]1(C)C(Cl)=[C:2]1S
bonds: broken C2-H5; formed C1-O4, H5-C3
barrier: 28 ± 1 kcal/mol
reaction energy: -16 ± 1 kcal/mol